Calculated reaction energies (gas phase, electronic energies; products apart; ±3 kJ/mol)

**OC(F)(CS)/N=N/CS**

| product | reaction energy (kJ/mol) |
|---|---|
| OC(F)(CS)/N=[NH+]/C[S-] | 93 |
| OC(F)(CS)NN1CS1 | 57 |
| F.O=C(CS)/N=N/CS | 51 |
| F.OC(=C/S)/N=N/CS | 61 |
| OC(F)(CS)N/N=C/S | -26 |
| F.O/C(CS)=N\N=C\S | -11 |

**NC#COC(O)Br**

| product | reaction energy (kJ/mol) |
|---|---|
| NC=C=O.O=CBr | -85 |
| Br.NC#COC=O | 8 |
| NC#CO.O=CBr | 33 |